Computed reactions, easiest found (electronic energies, gas phase; products apart; closed-shell steps only)

**CC1=C2C(=S)C(=O)SC12**
  C=C1C2=C(S)C(=O)SC12   barrier 119 ± 3 kJ/mol; energy change 0 ± 3 kJ/mol
  CC1=CC12SC(=O)C2=S   barrier 127 ± 3 kJ/mol; energy change -16 ± 3 kJ/mol
  CC1=CC1=C=S.O=C=S   barrier 138 ± 3 kJ/mol; energy change +46 ± 3 kJ/mol
  C=C1C(=C=S)C1SC=O   barrier 232 ± 9 kJ/mol; energy change +41 ± 3 kJ/mol

**CC[C@@](C)(F)S[C@H](OC)SC**
  C=C(CC)SC(OC)SC.F   barrier 252 ± 3 kJ/mol; energy change +71 ± 3 kJ/mol
  C/C=C(/C)F.COC(S)SC   barrier 292 ± 3 kJ/mol; energy change +97 ± 3 kJ/mol
  C/C=C(\C)F.COC(S)SC   barrier 303 ± 3 kJ/mol; energy change +102 ± 3 kJ/mol

**C/C=N/C(F)=S**
  CC1N=C(F)S1   barrier 89 ± 2 kJ/mol; energy change +11 ± 2 kJ/mol
  CC(F)N=C=S   barrier 183 ± 2 kJ/mol; energy change -52 ± 2 kJ/mol